Lowest calculated barriers found (gas phase, electronic energies; relative to separate molecules)

From C=CC=C.O=C/C=C/C1CCC1
- C1=CCC(/C=C/C2CCC2)OC1: activation energy 30.1 ± 0.5 kcal/mol; reaction energy -19.9 ± 0.5 kcal/mol
- C=C[C@@H](C)[C@H](C=O)C=C1CCC1: activation energy 34.4 ± 0.5 kcal/mol; reaction energy -16.3 ± 0.5 kcal/mol
- C=C=CCC(C=O)CC1CCC1: activation energy 44.8 ± 0.5 kcal/mol; reaction energy -6.1 ± 0.5 kcal/mol

From C=C/C=C/OC.O=C/C=C\C(F)(F)F
- CO[C@@H]1C=CC[C@@H](C=O)[C@H]1C(F)(F)F: activation energy 20.3 ± 1.0 kcal/mol; reaction energy -42.6 ± 1.0 kcal/mol

From C=C/C=C\OC.O=C/C=C/Cl
- CO/C=C\[C@@H]1C[C@@H](Cl)C=CO1: activation energy 21.3 ± 0.8 kcal/mol; reaction energy -28.7 ± 0.8 kcal/mol
- CO[C@@H]1C=CC[C@H](C=O)[C@H]1Cl: activation energy 21.6 ± 0.8 kcal/mol; reaction energy -40.5 ± 0.8 kcal/mol
- CO[C@@H]1C=CC[C@@H](C=O)[C@@H]1Cl: activation energy 23.5 ± 0.8 kcal/mol; reaction energy -39.7 ± 0.8 kcal/mol
- CO[C@@H]1C=CC[C@H](/C=C/Cl)O1: activation energy 24.5 ± 0.8 kcal/mol; reaction energy -25.3 ± 0.8 kcal/mol
- CO/C=C\[C@@H]1COC=C[C@@H]1Cl: activation energy 26.8 ± 0.8 kcal/mol; reaction energy -27.4 ± 0.8 kcal/mol
- CO/C=C\[C@@H]1COC=C[C@H]1Cl: activation energy 29.3 ± 0.8 kcal/mol; reaction energy -26.4 ± 0.8 kcal/mol
- CO[C@@H]1C=CCO[C@@H]1/C=C/Cl: activation energy 32.9 ± 0.8 kcal/mol; reaction energy -17.3 ± 0.8 kcal/mol
- C/C=C\C(OC)C(=O)/C=C/Cl: activation energy 41.1 ± 0.8 kcal/mol; reaction energy -22.8 ± 0.8 kcal/mol
- C=C(/C=C\OC)C(Cl)/C=C\O: activation energy 42.5 ± 0.8 kcal/mol; reaction energy -17.0 ± 0.8 kcal/mol

From C=C/C=C/OC.O=C/C=C/OC(F)(F)F
- CO[C@@H]1C=CC[C@H](OC(F)(F)F)[C@H]1C=O: activation energy 17.1 ± 1.1 kcal/mol; reaction energy -38.2 ± 1.1 kcal/mol
- CO/C=C/[C@@H]1COC=C[C@@H]1OC(F)(F)F: activation energy 27.0 ± 1.1 kcal/mol; reaction energy -24.8 ± 1.1 kcal/mol
- C=C=C[C@@H](OC)[C@@H](C=O)COC(F)(F)F: activation energy 47.1 ± 1.1 kcal/mol; reaction energy -6.2 ± 1.1 kcal/mol

From C=C/C=C/OC.CS(=O)/C=C/C=O
- COC1C=CCOC1/C=C/S(C)=O: activation energy 27.7 ± 0.9 kcal/mol; reaction energy -19.5 ± 0.9 kcal/mol

From C=C/C=C/OC.NC/C=C/C=O
- C=C[C@@H]1[C@@H](OC)OC=C[C@@H]1CN: activation energy 27.4 ± 0.8 kcal/mol; reaction energy -25.2 ± 0.8 kcal/mol
- C/C=C\C(OC)C(=O)/C=C/CN: activation energy 42.6 ± 0.9 kcal/mol; reaction energy -18.9 ± 0.8 kcal/mol
- CO/C=C/C(C)OC=C=CCN: activation energy 53.8 ± 0.8 kcal/mol; reaction energy +12.9 ± 0.8 kcal/mol
- CO/C=C/CCNC/C=C/C=O: activation energy 56.4 ± 0.8 kcal/mol; reaction energy -10.8 ± 0.8 kcal/mol
- C/C=C\C(NC/C=C/C=O)OC: activation energy 58.7 ± 0.8 kcal/mol; reaction energy -15.8 ± 0.8 kcal/mol

From C=C/C=C/OC.CC(C)/C=C/C=O
- CO[C@@H]1C=CC[C@@H](C(C)C)[C@@H]1C=O: activation energy 19.4 ± 0.5 kcal/mol; reaction energy -32.6 ± 0.5 kcal/mol
- C/C=C\[C@@H](OC)[C@@H](C=O)C=C(C)C: activation energy 46.1 ± 2.1 kcal/mol; reaction energy -15.6 ± 0.5 kcal/mol

From C=C/C=C/OC.O=C/C=C/CO
- CO[C@@H]1C=CCO[C@H]1/C=C/CO: activation energy 31.5 ± 0.5 kcal/mol; reaction energy -15.1 ± 0.5 kcal/mol
- C=C[C@@H](COC)[C@@H](C=O)/C=C\O: activation energy 42.2 ± 0.5 kcal/mol; reaction energy -20.2 ± 0.5 kcal/mol
- CO/C=C/CCOC/C=C/C=O: activation energy 57.3 ± 0.5 kcal/mol; reaction energy -11.4 ± 0.5 kcal/mol